Computed reactant, transition state and product (gas phase, electronic energies; ±0.6 kcal/mol)

CC(C)=C(N)CCO → C=C(N)C(C)C.C=O (loss of formaldehyde)

Reactant (Å):
C 0.71 2.21 -0.16
C 0.67 0.71 -0.25
C 1.37 0.12 -1.45
C 0.12 -0.02 0.73
N -0.40 0.58 1.90
C -0.02 -1.52 0.74
C -1.39 -1.94 0.20
O -1.56 -1.55 -1.14
H 1.44 2.55 0.58
H -0.26 2.63 0.12
H 0.98 2.65 -1.12
H 1.31 -0.96 -1.50
H 2.43 0.41 -1.45
H 0.95 0.52 -2.37
H -1.17 0.07 2.31
H -0.62 1.56 1.81
H 0.75 -1.99 0.14
H 0.09 -1.88 1.76
H -1.48 -3.02 0.23
H -2.18 -1.52 0.83
H -1.28 -0.64 -1.20

Transition state (Å), 37 kcal/mol above it:
C 0.26 2.02 -0.46
C 0.37 0.51 -0.46
C 1.56 0.02 -1.29
C 0.18 -0.15 0.82
N -0.20 0.56 1.89
C -0.02 -1.56 0.81
C -1.58 -1.72 0.05
O -1.69 -1.08 -1.08
H 1.07 2.49 0.12
H -0.69 2.36 -0.06
H 0.34 2.40 -1.47
H 1.62 -1.06 -1.34
H 2.50 0.41 -0.90
H 1.45 0.38 -2.32
H -0.54 0.10 2.71
H -0.28 1.56 1.84
H 0.64 -2.10 0.15
H -0.11 -2.02 1.79
H -1.59 -2.82 -0.02
H -2.25 -1.39 0.87
H -0.58 0.01 -0.95

Product (Å), at +20 kcal/mol:
C 0.37 1.99 -0.46
C 0.43 0.46 -0.52
C 1.74 0.03 -1.19
C 0.26 -0.22 0.83
N 0.01 0.62 1.92
C 0.38 -1.55 0.98
C -2.42 -1.72 -0.20
O -2.48 -1.11 -1.24
H 1.16 2.39 0.18
H -0.59 2.35 -0.10
H 0.51 2.39 -1.46
H 1.79 -1.04 -1.32
H 2.59 0.34 -0.59
H 1.82 0.50 -2.17
H -0.31 0.14 2.75
H -0.53 1.45 1.72
H 0.67 -2.18 0.16
H 0.25 -2.01 1.95
H -2.09 -2.76 -0.15
H -2.71 -1.25 0.75
H -0.40 0.12 -1.14

Bond lengths, start to saddle to product (Å; atoms in order): C6-C7 1.53, 1.74, 3.05; O8-H21 0.96, 1.56, 2.42; C2-H21 2.55, 1.18, 1.09